Calculated reaction energies (gas phase, electronic energies; products apart; closed-shell steps only; from a machine-learned potential, ±0.02 eV)

product, reaction energy (eV)

Reactions of Cc1ccc(C(Br)CO)cc1
C=O.CC1=CC/C(=C\Br)C=C1	2.20
C=C(Br)c1ccc(C)cc1.O	0.56
CC1=CC[C@]2(C=C1)OC[C@@H]2Br	1.84
C[C@@H]1C=C[C@]2(C=C1)[C@H](O)[C@H]2Br	1.94
C=O.Cc1ccc(CBr)cc1	0.93


Reactions of COC(=O)C(Br)CO
C=O.CO/C(O)=C\Br	2.23
CO[C@]1(O)OC[C@H]1Br	1.06
Br.COC(=O)CC=O	0.44
C=C(Br)C(=O)OC.O	0.65
CO.O=C1OCC1Br	1.28
Br.COC(=O)/C=C/O	0.56
CO/C(O)=C(\Br)CO	1.22
C=O.COC(=O)CBr	1.00
C=O.O[C]C(Br)CO	3.58


Reactions of OC[C@H](Br)[C@H]1CO1
Br.O=CCC1CO1	0.49
CC(=O)C(Br)CO	-1.23
Br.OC/C=C1/CO1	1.28
OC/C=C(\Br)CO	-0.36
C=C(Br)C1CO1.O	0.60
OC/C=C/Br.[CH]O	3.04